Calculated start, saddle point and product (electronic energies, gas phase; ±3 kJ/mol)

CC(C)(C(=O)Cl)C(=S)Cl → CC1(C)C(=O)SC1(Cl)Cl

Reactant (Å):
C 0.105 0.155 1.500
C -0.098 -0.060 -0.005
C 1.165 0.350 -0.770
C -0.344 -1.552 -0.243
O -0.346 -2.395 0.588
Cl -0.520 -1.984 -1.963
C -1.344 0.712 -0.409
S -2.834 0.117 -0.413
Cl -1.033 2.390 -0.764
H 0.223 1.219 1.701
H -0.742 -0.229 2.062
H 1.004 -0.367 1.822
H 1.966 -0.351 -0.535
H 1.474 1.344 -0.460
H 1.004 0.345 -1.845

Transition state (Å), 174 kJ/mol above it:
C -0.014 0.323 1.533
C -0.021 -0.075 0.049
C 1.369 0.122 -0.534
C -0.575 -1.475 -0.073
O -0.470 -2.591 0.161
Cl -0.759 -0.903 -2.488
C -1.225 0.524 -0.669
S -2.621 -0.218 -0.149
Cl -1.123 2.128 -1.241
H 0.128 1.403 1.588
H -0.947 0.066 2.025
H 0.820 -0.162 2.038
H 2.086 -0.483 0.017
H 1.634 1.170 -0.402
H 1.399 -0.133 -1.587

Product (Å), at -4 kJ/mol:
C 0.197 0.730 1.296
C -0.032 -0.118 0.049
C 1.292 -0.480 -0.603
C -0.870 -1.335 0.427
O -0.630 -2.297 1.084
Cl -0.747 0.368 -2.633
C -1.148 0.449 -0.907
S -2.361 -0.822 -0.432
Cl -1.688 2.099 -0.569
H 0.708 1.655 1.033
H -0.739 0.980 1.792
H 0.818 0.163 1.985
H 1.936 -0.933 0.149
H 1.776 0.419 -0.984
H 1.167 -1.181 -1.422

Changing bonds at start, saddle and product (Å; atoms numbered as listed): C4–Cl6 1.78, 2.49, 3.50; C4–S8 3.00, 2.40, 1.80; Cl6–C7 3.22, 2.36, 1.77